Reactions found by calculation (electronic energies, gas phase; reactants and products apart; closed-shell steps only; from a machine-learned potential)

C/[CH:4]=[N+]1\[BH2-][C@@H:1]([NH2:2])[C@@H:3]1N=C=O → C[CH2:4]/[N+]([BH2-][CH:1]=[NH:2])=[CH:3]/N=C=O (rearrangement): broken C1-C3, N2-H5; formed C4-H5; barrier 43.1 ± 0.7 kcal/mol   ΔE = -4.7 ± 0.7 kcal/mol

C/[CH:4]=[N+]1\[BH2-][C@@H](N)[C@@H:1]1[N:2]=C=[O:3] → C[C@H:4]([N+]1=[CH:1][C@H](N)[BH2-]1)[O:3]C#[N:2] ([3,3] sigmatropic shift): broken C1-N2; formed O3-C4; barrier 46.8 ± 0.7 kcal/mol   ΔE = 31.4 ± 0.7 kcal/mol

N[C@H]1[C@H](N=C=O)/[N+:2](=C/[CH3:3])[BH2-:1]1 → N[C@@H]([C@H](N=C=O)[NH:2]C=[CH2:3])[BH2:1] (rearrangement): broken B1-N2, C3-H4; formed N2-H4; barrier 85.8 ± 0.7 kcal/mol   ΔE = 21.4 ± 0.7 kcal/mol

C/C=[N+]1\[BH2-][C@@H](N)[C@@H:1]1N=C=[O:2] → C/C=[N+]1\[BH2-]C(N)\[C:1]1=N\[C][OH:2] ([1,4] hydrogen shift): broken C1-H3; formed O2-H3; barrier 92.6 ± 0.8 kcal/mol   ΔE = 52.7 ± 0.7 kcal/mol

C1PC[NH:2]C1=[O:1].NCNC[C:4]#[CH:3] → NCNC[C:4]([O:1]C1=[N:2]CPC1)=[CH2:3] (addition): broken N2-H5; formed O1-C4, H5-C3; barrier 31.2 ± 0.8 kcal/mol   ΔE = -17.0 ± 0.8 kcal/mol

CS/[CH:1]=C(\[SiH3])[NH2:2] → CS/[C-:1]=C(\[SiH3])[NH3+:2] ([1,3] hydrogen shift): broken C1-H3; formed N2-H3; barrier 61.4 ± 0.4 kcal/mol   ΔE = 54.0 ± 0.4 kcal/mol

CS/[CH:1]=C(\[SiH3])[NH2:2] → CS[CH2:1]C([SiH3])=[NH:2] ([1,3] hydrogen shift): broken N2-H3; formed C1-H3; barrier 62.4 ± 0.4 kcal/mol   ΔE = 0.6 ± 0.4 kcal/mol

N/[C:3]([SiH3])=C/[S:2][CH3:1] → N[C:3]([SiH3])(C=[S:2])[CH3:1] ([1,3] shift of a group): broken C1-S2; formed C1-C3; barrier 75.1 ± 2.0 kcal/mol   ΔE = 1.5 ± 0.4 kcal/mol

[SiH3]/C(=C\[S:2][CH3:1])[NH2:3] → [CH4:1].[SiH3]C(C=[S:2])=[NH:3] (loss of methane): broken C1-S2, N3-H4; formed C1-H4; barrier 84.7 ± 0.5 kcal/mol   ΔE = 17.9 ± 0.4 kcal/mol

CCC(/C(=N\[NH2:2])NC)=[S:1] → CC/C(=C(/N=[NH:2])NC)[SH:1] ([1,5] hydrogen shift): broken N2-H3; formed S1-H3; barrier 16.7 ± 0.6 kcal/mol   ΔE = 9.3 ± 0.6 kcal/mol

CCC(=S)/C(=[N:1]\N)[NH:2]C → CCC(=S)/C([NH:1]N)=[N:2]\C ([1,3] hydrogen shift): broken N2-H3; formed N1-H3; barrier 47.6 ± 0.6 kcal/mol   ΔE = 2.7 ± 0.6 kcal/mol

CN/C(=N/N)C([CH2:1]C)=[S:2] → CNC(=N/N)/C(=[CH:1]/C)[SH:2] ([1,3] hydrogen shift): broken C1-H3; formed S2-H3; barrier 63.0 ± 0.6 kcal/mol   ΔE = -0.4 ± 0.6 kcal/mol

CN/C(=N/N)[C:3](=S)[CH2:2][CH3:1] → CN/C(=N/N)[CH:3]=S.[CH2:1]=[CH2:2] (loss of ethylene): broken C1-H4, C2-C3; formed C3-H4; barrier 66.5 ± 0.6 kcal/mol   ΔE = 28.6 ± 0.7 kcal/mol

CN/C([C:3](=S)[CH2:2][CH3:1])=[N:4]/N → CNC(=[C:3]=S)[NH:4]N.[CH2:1]=[CH2:2] (loss of ethylene): broken C1-H5, C2-C3; formed N4-H5; barrier 76.8 ± 0.6 kcal/mol   ΔE = 50.9 ± 0.6 kcal/mol

O=[C:2]=C1OC/C1=C/[CH3:1] → O=[CH:2]C1=C(C=[CH2:1])CO1 ([1,5] hydrogen shift): broken C1-H3; formed C2-H3; barrier 29.8 ± 0.3 kcal/mol   ΔE = -12.1 ± 0.3 kcal/mol

C/[CH:1]=C1/COC1=[C:2]=O → C[CH:1]1C2=C(OC2)[C:2]1=O (ring closure (ring of 4)): formed C1-C2; barrier 49.6 ± 2.0 kcal/mol   ΔE = 26.1 ± 0.3 kcal/mol

O=[C:3]=C1OC/C1=[CH:2]/[CH3:1] → O=[C:3]1C2=C(CO2)[CH2:2][CH2:1]1 (rearrangement): broken C1-H4; formed C1-C3, C2-H4; barrier 74.3 ± 0.5 kcal/mol   ΔE = -15.1 ± 0.3 kcal/mol

C=C(Cl)[C@@H]1[N:1]=C[C@H:2]2C[C@@:3]12N → C=C(Cl)[C@@H]1[N:1]2C=[CH:2]C[C@@:3]12N ([1,3] shift of a group): broken C2-C3; formed N1-C3; barrier 33.9 ± 0.7 kcal/mol   ΔE = 6.0 ± 0.7 kcal/mol

C=C(Cl)[C@@H:1]1N=C[C@H:2]2C[C@@:3]12N → C=C(Cl)[C:1]1=NC=[CH:2]C[CH:3]1N (rearrangement): broken C1-H4, C2-C3; formed C3-H4; barrier 41.9 ± 0.7 kcal/mol   ΔE = -9.3 ± 0.7 kcal/mol

C=C(Cl)[C@@H:1]1N=C[C@H:2]2[CH2:3][C@@:4]12N → C=C(Cl)/[CH:1]=N/C=[CH:2]\[C:4](N)=[CH2:3] (rearrangement): broken C1-C4, C2-C3; barrier 50.0 ± 2.1 kcal/mol   ΔE = 0.2 ± 0.7 kcal/mol

C=C(Cl)[C@@H]1[N:1]=C[C@H:2]2[CH2:3][C@@:4]12N → C=C(Cl)C1[NH:1]C=[CH:2][CH:3]=[C:4]1N (rearrangement): broken C2-C4, C3-H5; formed N1-H5; barrier 58.3 ± 0.7 kcal/mol   ΔE = -12.4 ± 0.7 kcal/mol

C=C(Cl)[C@@H]1N=C[C@H]2[CH2:1][C@@:2]12[NH2:3] → C=C(Cl)[C@@H]1N=C[C@@H]([CH3:1])[C:2]1=[NH:3] (rearrangement): broken C1-C2, N3-H4; formed C1-H4; barrier 63.0 ± 2.1 kcal/mol   ΔE = -11.9 ± 0.7 kcal/mol

C=[C:1]([Cl:2])[C@@H:3]1N=C[C@H]2C[C@]21N → C=[C:1]=[C:3]1N=C[C@H]2C[C@]21N.[ClH:2] (loss of hydrogen chloride): broken C1-Cl2, C3-H4; formed Cl2-H4; barrier 75.1 ± 0.7 kcal/mol   ΔE = 27.9 ± 0.7 kcal/mol